Computed reactions, easiest found (electronic energies, gas phase; reactants and products apart)

Reactant: C#CCNC.C/N=C/CCN
Product: C=NC(/C=C/CNC)CCN
Barrier: 1.54 ± 0.03 eV
Reaction energy: -1.42 ± 0.03 eV

* * *

Reactant: C=C1OC(=N)C1=C=O
Product: C=C=O.N=C=C=C=O
Barrier: 1.63 ± 0.02 eV
Reaction energy: 0.63 ± 0.03 eV

Reactant: C=C1OC(=N)C1=C=O
Product: C=C=C1C(=O)NC1=O
Barrier: 2.02 ± 0.02 eV
Reaction energy: -0.79 ± 0.02 eV

Reactant: C=C1OC(=N)C1=C=O
Product: N=C1OC2=C1C(=O)C2
Barrier: 2.51 ± 0.02 eV
Reaction energy: 1.94 ± 0.02 eV

* * *

Reactant: C/C(=C\CN)OCCF
Product: C=CF.CC(=O)CCN
Barrier: 2.09 ± 0.03 eV
Reaction energy: -0.10 ± 0.03 eV

Reactant: C/C(=C\CN)OCCF
Product: C=CC(=C)OCCF.N
Barrier: 2.24 ± 0.03 eV
Reaction energy: 0.35 ± 0.03 eV

Reactant: C/C(=C\CN)OCCF
Product: C=CO/C(C)=C/CN.F
Barrier: 2.80 ± 0.03 eV
Reaction energy: 0.31 ± 0.03 eV

Reactant: C/C(=C\CN)OCCF
Product: CC(=O)C(CN)CCF
Barrier: 3.03 ± 0.09 eV
Reaction energy: -1.10 ± 0.03 eV

Reactant: C/C(=C\CN)OCCF
Product: C/C(O)=C\CN.C=CF
Barrier: 3.16 ± 0.03 eV
Reaction energy: 0.50 ± 0.03 eV

Reactant: C/C(=C\CN)OCCF
Product: C=C=CCN.OCCF
Barrier: 3.47 ± 0.03 eV
Reaction energy: 1.19 ± 0.03 eV

Reactant: C/C(=C\CN)OCCF
Product: C/C=C\CN.O=CCF
Barrier: 4.16 ± 0.03 eV
Reaction energy: 0.42 ± 0.03 eV

* * *

Reactant: CC(=N)C(C)Cl.O=C(Cl)C1=CC1
Product: C/C(=N\C(=O)C1=CC1)C(C)Cl.Cl
Barrier: 0.61 ± 0.04 eV
Reaction energy: -0.20 ± 0.04 eV

Reactant: CC(=N)C(C)Cl.O=C(Cl)C1=CC1
Product: C[C@H](Cl)[C@@](C)(N)C1(C(=O)Cl)C=C1
Barrier: 1.39 ± 0.04 eV
Reaction energy: -0.91 ± 0.04 eV

* * *

Reactant: CC(CCCO)C(=N)F
Product: CC(C#N)CCCO.F
Barrier: 2.14 ± 0.03 eV
Reaction energy: 0.15 ± 0.03 eV

Reactant: CC(CCCO)C(=N)F
Product: CC(=C=N)CCCO.F
Barrier: 2.73 ± 0.03 eV
Reaction energy: 1.29 ± 0.03 eV

Reactant: CC(CCCO)C(=N)F
Product: C/C(CCCO)=C(/N)F
Barrier: 3.33 ± 0.03 eV
Reaction energy: 0.42 ± 0.03 eV

Reactant: CC(CCCO)C(=N)F
Product: C=O.CCC(C)C(=N)F
Barrier: 4.10 ± 0.03 eV
Reaction energy: 0.79 ± 0.03 eV

Reactant: CC(CCCO)C(=N)F
Product: CC(F)CCCO.[C-]#[NH+]
Barrier: 4.56 ± 0.03 eV
Reaction energy: 1.42 ± 0.03 eV

* * *

Reactant: CC[C@](S)(C#CF)[C@H](O)CO
Product: CCC(S)=C=CF.O=CCO
Barrier: 2.02 ± 0.03 eV
Reaction energy: -0.04 ± 0.03 eV

Reactant: CC[C@](S)(C#CF)[C@H](O)CO
Product: CCC(S)=C=CF.O/C=C/O
Barrier: 2.04 ± 0.03 eV
Reaction energy: 0.47 ± 0.03 eV

Reactant: CC[C@](S)(C#CF)[C@H](O)CO
Product: C=C.OCC(O)C(S)=C=CF
Barrier: 2.38 ± 0.09 eV
Reaction energy: 0.49 ± 0.03 eV

Reactant: CC[C@](S)(C#CF)[C@H](O)CO
Product: CC[C@]1([C@H](O)CO)S/C1=C/F
Barrier: 2.68 ± 0.09 eV
Reaction energy: -1.10 ± 0.03 eV

Reactant: CC[C@](S)(C#CF)[C@H](O)CO
Product: C/C=C(/C#CF)C(O)CO.S
Barrier: 2.69 ± 0.09 eV
Reaction energy: 0.78 ± 0.03 eV

Reactant: CC[C@](S)(C#CF)[C@H](O)CO
Product: CCC12[SH+][C-]1C(F)OCC2O
Barrier: 2.95 ± 0.04 eV
Reaction energy: 0.41 ± 0.03 eV

Reactant: CC[C@](S)(C#CF)[C@H](O)CO
Product: CC[C@]1(S)C=C(F)O[C@@H]1CO
Barrier: 3.21 ± 0.03 eV
Reaction energy: -1.77 ± 0.03 eV

Reactant: CC[C@](S)(C#CF)[C@H](O)CO
Product: CCC(S)(C#CF)/C=C/O.O
Barrier: 3.37 ± 0.03 eV
Reaction energy: 0.53 ± 0.03 eV